Easiest reactions found, calculated (electronic energies, gas phase; reactants and products apart; ±0.8 kcal/mol)

From CC/C(=N\SC)C(C)(C)CN
  C=N.CCC(NSC)=C(C)C   barrier 47.2 kcal/mol   ΔE = 29.9 kcal/mol
  C=S.CCC(=N)C(C)(C)CN   barrier 54.0 kcal/mol   ΔE = 21.4 kcal/mol

* * *

From C/N=C(/F)OC.NC1=C(O)C1
  CNC(F)(OC)OC1=C(N)C1   barrier 29.0 kcal/mol   ΔE = -18.5 kcal/mol
  CN[C@](F)(OC)[C@]1(O)CC1=N   barrier 30.8 kcal/mol   ΔE = -35.4 kcal/mol
  CO[C@H](F)N(C)[C@]1(N)C=C1O   barrier 41.6 kcal/mol   ΔE = -19.5 kcal/mol